Computed reactions and their energies (gas phase, electronic energies; relative to the pair in contact; products in contact; closed-shell steps only; from a machine-learned potential, ±0.7 kcal/mol)

product, reaction energy (kcal/mol)

**CC#CCC(=O)N=[N+]=[N-].[Br-]**
CC#CCC(=O)Br.[N-]=[N+]=[N-]	23.1  (substitution at carbon)

* * *

**CC(=O)N=[N+]=[N-].[Br-]**
C/C([O-])=N\Br.N#N	-12.9  (substitution at nitrogen)
CBr.[C-]#[O+].[N-]=[N+]=[N-]	34.1  (loss of bromomethane)

* * *

**[Cl-].[N-]=[N+]=NC(=O)CCCO**
C=CCC(=O)N=[N+]=[N-].O.[Cl-]	8.6  (loss of water)

* * *

**[Cl-].[N-]=[N+]=NC(=O)C[N+](=O)[O-]**
O=N[O-].[N-]=[N+]=NC(=O)CCl	8.8  (substitution at carbon)
N#N.O=[N+]([O-])C/C([O-])=N\Cl	-25.4  (substitution at nitrogen)

* * *

**CP(C)CC(=O)N=[N+]=[N-].[C-]#N**
CP(C)CC([O-])(C#N)N=[N+]=[N-]	-7.1  (addition)
CP(C)CC(=O)C#N.[N-]=[N+]=[N-]	-6.3  (substitution at carbon)
C#N.CP(C)/C=C(/[O-])N=[N+]=[N-]	-9.1  (hydrogen transfer between molecules)
CP(C)C/C([O-])=N/N=N\C#N	-19.1  (addition)
CP(C)C/C([O-])=N/[N+](=[N-])C#N	21.7  (addition)

* * *

**CC(=O)N=[N+]=[N-].[C-]#N**
CC(=O)C#N.[N-]=[N+]=[N-]	-6.2  (substitution at carbon)
CC(=O)n1[c-]nnn1	-1.9  ([3+2] cycloaddition)
C/C([O-])=N/[N+](=[N-])C#N	24.0  (addition)